Loss of hydrogen cyanide, calculated barrier and reaction energy (gas phase, no zero-point energy; products apart; closed-shell steps only; from a machine-learned potential)

(barrier, reaction energy; kcal/mol)
C=NOC#COC1=CC1 | C#N.O=C=COC1=CC1 | 8.0 ± 0.7 | -62.6 ± 0.6
C=COCN(C)C=N | C#N.C=COCNC | 70.4 ± 0.6 | 16.4 ± 0.6
C=N/N=C/C | C#N.CC=N | 54.7 ± 2.0 | -8.8 ± 0.3
C=NC(=O)C1(N=C)CC1 | C#N.C=NC(O)=C1CC1 | 64.7 ± 0.7 | 26.6 ± 0.6
C=NCC(=S)ON=C | C#N.C=NOC(=C)S | 43.4 ± 0.6 | 10.7 ± 0.6
N=CC(Cl)=C=C(N)N | C#N.NC(N)C#CCl | 58.7 ± 0.6 | 28.6 ± 0.6
N#C[C@@H](CC=O)C1=N[C@H]1CF | C#N.O=CC/C=C1N=C/1CF | 87.7 ± 0.8 | 35.5 ± 0.8
C=NCC(=S)ON=C | C#N.C=NCC(=O)S | 26.1 ± 0.6 | -36.7 ± 0.6
CCC(C=N)C(=O)ONC | C#N.CCCC(=O)ONC | 95.3 ± 0.8 | 7.7 ± 0.7
COC(=O)[C@@H]1CC[C@H](C#N)C1=O | C#N.COC(=O)C1CC=CC1=O | 101.4 ± 0.8 | 20.7 ± 0.8